Lowest calculated barriers found (gas phase, no zero-point energy; reactants and products apart; ±0.03 eV)

Reactant: Cl.O=C(O)CC1=CC(=O)OC1=O
Product: O.O=C(Cl)CC1=CC(=O)OC1=O
Barrier: 1.47 eV
Reaction energy: 0.46 eV

Reactant: Cl.O=C(O)CC1=CC(=O)OC1=O
Product: O=C(Cl)/C=C(/CC(=O)O)C(=O)O
Barrier: 1.61 eV
Reaction energy: 0.11 eV

Reactant: Cl.O=C(O)CC1=CC(=O)OC1=O
Product: O=C(O)CC1(Cl)CC(=O)OC1=O
Barrier: 2.05 eV
Reaction energy: -0.55 eV

Reactant: Cl.O=C(O)CC1=CC(=O)OC1=O
Product: O=C(O)C[C@H]1C(=O)OC(=O)[C@@H]1Cl
Barrier: 2.20 eV
Reaction energy: -0.50 eV


Reactant: Cl.O=C1C=C(C2CO2)C(=O)O1
Product: O=C1C=C([C@H]2CO2)[C@](O)(Cl)O1
Barrier: 1.11 eV
Reaction energy: 0.03 eV

Reactant: Cl.O=C1C=C(C2CO2)C(=O)O1
Product: O=C1O[C@](O)(Cl)C=C1[C@@H]1CO1
Barrier: 1.17 eV
Reaction energy: 0.06 eV

Reactant: Cl.O=C1C=C(C2CO2)C(=O)O1
Product: O=C(Cl)/C=C(\C(=O)O)C1CO1
Barrier: 1.47 eV
Reaction energy: 0.08 eV

Reactant: Cl.O=C1C=C(C2CO2)C(=O)O1
Product: O=C1OC(=O)[C@H](Cl)[C@H]1[C@@H]1CO1
Barrier: 2.32 eV
Reaction energy: -0.42 eV

Reactant: Cl.O=C1C=C(C2CO2)C(=O)O1
Product: C=C(C(=O)OC(=O)Cl)C1CO1
Barrier: 3.15 eV
Reaction energy: 0.37 eV